Computed activation energies (gas phase, electronic energies; relative to separate molecules; closed-shell steps only; machine-learned potential)

From CC1(O)BNO1
- C/C(O)=[BH-]\[NH+]=O: barrier 24.3 ± 0.4 kcal/mol
- CC(=O)BNO: barrier 28.4 ± 0.4 kcal/mol
- B=N.CC(=O)O: barrier 44.3 ± 2.1 kcal/mol

From C[C@]12CC=C[C@@]1(Cl)[C@@H]2Cl
- C=C/C=C(Cl)\C(C)=C\Cl: barrier 51.3 ± 2.1 kcal/mol
- C[C@@H]1C=CC=C(Cl)[C@@H]1Cl: barrier 52.4 ± 0.7 kcal/mol
- CC1=CCC=C(Cl)C1Cl: barrier 52.5 ± 0.6 kcal/mol
- CC1=C(Cl)C(Cl)=CCC1: barrier 60.7 ± 0.7 kcal/mol
- C=C1CCC=C(Cl)C1Cl: barrier 64.8 ± 0.7 kcal/mol

From CCC(C)(S)C(=N)[SiH3]
- C=C(CC)C(=N)[SiH3].S: barrier 62.4 ± 0.6 kcal/mol
- CCC(C)(C=N)S[SiH3]: barrier 65.9 ± 0.6 kcal/mol
- CCC(C)=S.N=C[SiH3]: barrier 73.5 ± 0.6 kcal/mol

From CCC(=S)CO.O=CC(=O)S
- C/C=C(/CO)SC(O)C(=O)S: barrier 20.8 ± 0.8 kcal/mol
- CC/C(=C\O)SC(O)C(=O)S: barrier 21.8 ± 0.8 kcal/mol